Calculated reactions, lowest barriers found (gas phase, no zero-point energy; relative to the pair in contact; products in contact; machine-learned potential, ±0.7 kcal/mol)

**C=C(C)c1ccco1.C=[NH2+]**
* C=C(C)C1(CN)C=CC=[O+]1, reaction energy 2.7 kcal/mol; activation energy 4.2 kcal/mol  (addition)
* CC(C)=C1C=CC=[O+]1.[CH]N, reaction energy 36.3 kcal/mol; activation energy 39.0 kcal/mol  (hydrogen transfer between molecules)